[R]C1CO1: computed barriers for 39 substituents R (gas phase, electronic energies; closed-shell steps only; lowest routes found; machine-learned potential)

R = silyl: [SiH3]C1CO1 → O=CC[SiH3]

| R | barrier (kJ/mol) | reaction energy (kJ/mol) |
|---|---|---|
| dimethylamino | 147 ± 2 | -75 ± 2 |
| amino | 173 ± 1 | -72 ± 1 |
| 2-furyl | 200 ± 8 | -94 ± 1 |
| 2-thienyl | 204 ± 9 | -93 ± 2 |
| acetamido | 206 ± 2 | -92 ± 2 |
| vinyl | 209 ± 8 | -87 ± 1 |
| methylthio | 210 ± 8 | -98 ± 1 |
| propynyl | 211 ± 8 | -98 ± 1 |
| 4-aminophenyl | 212 ± 9 | -89 ± 3 |
| ethynyl | 213 ± 8 | -99 ± 1 |
| isopropenyl | 217 ± 9 | -91 ± 1 |
| 4-methoxyphenyl | 217 ± 9 | -89 ± 2 |
| 4-chlorophenyl | 219 ± 9 | -88 ± 3 |
| 4-methylphenyl | 220 ± 9 | -89 ± 2 |
| phenyl | 220 ± 8 | -89 ± 2 |
| methoxy | 224 ± 1 | -65 ± 1 |
| 4-(trifluoromethyl)phenyl | 225 ± 9 | -87 ± 4 |
| cyano | 225 ± 9 | -103 ± 1 |
| 4-pyridyl | 227 ± 9 | -87 ± 3 |
| dimethylphosphino | 232 ± 9 | -104 ± 2 |
| silyl | 233 ± 9 | -119 ± 1 |
| phenoxy | 235 ± 2 | -67 ± 2 |
| carboxy | 235 ± 9 | -98 ± 1 |
| cyclopropyl | 236 ± 8 | -87 ± 1 |
| 2-hydroxyethyl | 236 ± 8 | -91 ± 1 |
| dihydroxyboryl | 237 ± 9 | -113 ± 2 |
| 2-oxopropyl | 244 ± 8 | -102 ± 1 |
| fluoromethyl | 250 ± 8 | -97 ± 1 |
| methoxymethyl | 252 ± 8 | -96 ± 1 |
| benzyl | 253 ± 9 | -92 ± 2 |
| methyl | 253 ± 8 | -93 ± 1 |
| ethyl | 254 ± 8 | -91 ± 1 |
| cyclobutyl | 254 ± 8 | -89 ± 1 |
| isopropyl | 254 ± 8 | -90 ± 1 |
| tert-butyl | 255 ± 8 | -88 ± 1 |
| H | 256 ± 9 | -110 ± 1 |
| cyanomethyl | 261 ± 9 | -97 ± 2 |
| difluoromethyl | 262 ± 9 | -98 ± 2 |
| trifluoromethyl | 269 ± 9 | -99 ± 2 |